Loss of carbon monoxide, calculated barrier and reaction energy (electronic energies, gas phase; products apart; closed-shell steps only; ±3 kJ/mol)

(barrier, reaction energy; kJ/mol)
CCN([S+]=O)/C(N)=C/[O-] → CCN([C]N)SO.[C-]#[O+]: 146, 83
O=C1CNCC(=S)O1 → C=NCC(O)=S.[C-]#[O+]: 194, 72
C=C([C@@H](C)NO)[C@@H](C)OC=O → C=C([C@@H](C)O)[C@@H](C)NO.[C-]#[O+]: 284, 47
CC(=O)OCOCOC(F)(F)F → COCOCOC(F)(F)F.[C-]#[O+]: 465, 112
CC(=O)OCOCc1ccccc1 → COCOCc1ccccc1.[C-]#[O+]: 468, 116
CC(=O)OCOCCC(=O)O → CC(=O)OCOCCO.[C-]#[O+]: 483, 109